Easiest reactions found, calculated (gas phase, electronic energies; reactants and products apart; closed-shell steps only)

Reactions of CC(C=N)C=O.N#CC1CC1
- C[C@@H](C=O)[C@H](N)N=C=C1CC1: Ea = 39.1 ± 0.8 kcal/mol, energy change +18.2 ± 0.8 kcal/mol  (addition)
- C[C@@H](C=N)[C@@H](O)N=C=C1CC1: Ea = 43.2 ± 0.8 kcal/mol, energy change +23.6 ± 0.8 kcal/mol  (addition)
- C[C@@H](C=N)[C@H](O)[C@H]1C[C@@H]1C#N: Ea = 74.2 ± 0.8 kcal/mol, energy change -15.9 ± 0.8 kcal/mol  (addition)


Reactions of CCCCC=N
- C=CC.C=CN: Ea = 63.6 ± 0.4 kcal/mol, energy change +25.4 ± 0.4 kcal/mol  (loss of propene)
- C=CCC.C=N: Ea = 83.9 ± 2.0 kcal/mol, energy change +28.9 ± 0.4 kcal/mol
- NC1CCCC1: Ea = 86.1 ± 0.4 kcal/mol, energy change -9.7 ± 0.4 kcal/mol
- C#N.CCCC: Ea = 101.7 ± 0.4 kcal/mol, energy change +8.2 ± 0.4 kcal/mol  (loss of hydrogen cyanide)


Reactions of C#Cn1cccn1.COCC(S)S
- C=C(SC(S)COC)n1cccn1: Ea = 51.4 ± 2.2 kcal/mol, energy change -48.0 ± 0.9 kcal/mol  (addition)
- C#CN1C[C@@H](S[C@H](S)COC)C=N1: Ea = 56.3 ± 2.2 kcal/mol, energy change +3.6 ± 0.9 kcal/mol  (addition)